Calculated start, saddle point and product (gas phase, no zero-point energy; ±3 kJ/mol)

CCC(C)=C=C(Cl)Cl → C/C=C(/C)C#CCl.Cl (loss of hydrogen chloride)

Reactant (Å):
C -0.24 -0.12 -1.98
C 0.49 0.73 -0.95
C 0.26 0.31 0.48
C 0.98 1.09 1.54
C -0.52 -0.70 0.78
C -1.30 -1.70 1.06
Cl -3.00 -1.51 1.34
Cl -0.74 -3.33 1.17
H -1.32 -0.08 -1.81
H 0.07 -1.16 -1.91
H -0.04 0.24 -2.98
H 1.57 0.71 -1.13
H 0.19 1.78 -1.04
H 0.72 0.75 2.54
H 0.73 2.15 1.46
H 2.06 1.01 1.41

Transition state (Å), 223 kJ/mol above it:
C 0.05 -0.19 -1.96
C 0.18 0.64 -0.70
C 0.55 0.05 0.55
C 1.25 0.84 1.60
C -0.03 -1.16 0.86
C -1.16 -1.68 0.87
Cl -2.72 0.18 0.09
Cl -2.28 -2.84 1.11
H -0.45 -1.13 -1.75
H 1.04 -0.39 -2.39
H -0.54 0.35 -2.69
H 0.62 1.63 -0.85
H -0.96 0.76 -0.34
H 0.94 0.54 2.60
H 1.09 1.90 1.45
H 2.33 0.65 1.51

Product (Å), at 57 kJ/mol:
C 0.04 -0.09 -2.04
C 0.55 0.58 -0.81
C 0.51 0.08 0.44
C 1.05 0.83 1.63
C -0.07 -1.20 0.71
C -0.57 -2.26 0.99
Cl -2.94 1.17 -0.06
Cl -1.27 -3.69 1.35
H -0.40 -1.06 -1.80
H 0.85 -0.25 -2.75
H -0.71 0.52 -2.53
H 1.00 1.57 -0.93
H -1.69 0.91 -0.02
H 0.26 1.04 2.35
H 1.50 1.77 1.31
H 1.81 0.24 2.14

Bond lengths, start to saddle to product (Å; atoms in order): C2-H13 1.09, 1.21, 2.40; C6-Cl7 1.73, 2.56, 4.29; Cl7-H13 5.16, 1.90, 1.28


CCC(=O)C(F)(Br)NSS → Br.CCC(=O)/C(F)=N/SS (loss of hydrogen bromide)

Reactant (Å):
C -2.44 -1.61 0.02
C -1.22 -1.06 -0.69
C -0.22 -0.47 0.26
O -0.21 -0.65 1.45
C 0.87 0.42 -0.36
F 1.17 0.02 -1.62
Br -0.03 2.19 -0.60
N 2.00 0.43 0.45
S 3.34 1.39 0.14
S 3.06 3.16 1.13
H -3.12 -2.07 -0.70
H -2.16 -2.35 0.76
H -2.98 -0.81 0.53
H -0.69 -1.84 -1.24
H -1.48 -0.30 -1.43
H 1.80 0.19 1.41
H 2.35 3.81 0.19

Transition state (Å), 115 kJ/mol above it:
C -2.38 -1.62 -0.20
C -1.05 -1.16 -0.78
C -0.08 -0.76 0.29
O -0.26 -0.79 1.48
C 1.25 -0.22 -0.19
F 1.74 -0.61 -1.33
Br -0.31 2.75 0.18
N 1.86 0.69 0.47
S 3.19 1.65 -0.11
S 2.97 3.26 1.08
H -3.05 -1.89 -1.01
H -2.24 -2.48 0.45
H -2.83 -0.82 0.38
H -0.57 -1.93 -1.39
H -1.17 -0.29 -1.43
H 1.29 1.12 1.22
H 1.68 3.53 0.59

Product (Å), at 44 kJ/mol:
C -2.04 -2.26 -0.39
C -0.80 -1.57 -0.92
C -0.30 -0.49 -0.01
O -0.86 -0.15 1.01
C 0.98 0.20 -0.41
F 1.46 -0.16 -1.61
Br -0.65 3.46 1.63
N 1.53 1.06 0.32
S 2.92 1.85 -0.20
S 3.35 3.02 1.40
H -2.37 -3.03 -1.08
H -1.83 -2.73 0.57
H -2.84 -1.55 -0.24
H 0.02 -2.28 -1.08
H -0.97 -1.12 -1.90
H -0.10 2.16 1.49
H 2.53 4.03 1.12

Changing bonds at start, saddle and product (Å; atoms numbered as listed): C5-Br7 2.00, 3.37, 4.17; N8-H16 1.01, 1.03, 2.29; Br7-H16 3.38, 2.51, 1.43